Isomers, calculated energies in kcal/mol (electronic energies, gas phase; best shapes found; from a machine-learned potential, ±0.5 kcal/mol)

| isomer | energy |
|---|---|
| C#CC(C=C)CC=O | 0.0 |
| C#C[C@H]1C=C[C@@H]1CO | 16.2 |
| C#C[C@H]1C[C@@H]2OC[C@H]12 | 22.7 |

---

| isomer | energy |
|---|---|
| CC[C@](C)(O)[C@H](N)C=O | 0.0 |
| CCC(C)(O)/C(N)=C\O | 5.9 |
| CC[C@]1(C)O[C@@H](O)[C@H]1N | 8.0 |